Easiest reactions found, calculated (electronic energies, gas phase; products apart; closed-shell steps only; machine-learned potential)

Reactions of [BH3-]/[O+]=C(C)\C=C\C=C

| product | reaction energy (kcal/mol) | barrier (kcal/mol) | kind |
|---|---|---|---|
| BO/C(C)=C\CC=C | -27.8 ± 0.6 | 18.3 ± 0.6 | [1,5] hydrogen shift |

* * *

Reactions of CC[C@H](C)[C@H](C)C(=O)O

| product | reaction energy (kcal/mol) | barrier (kcal/mol) | kind |
|---|---|---|---|
| CCC(C)CC.O=C=O | -4.2 ± 0.4 | 77.8 ± 0.4 | loss of carbon dioxide |
| CCC(C)C(C)=C=O.O | 37.0 ± 0.4 | 80.9 ± 0.4 | loss of water |
| C[C@H]1CC[C@H]1C.O=CO | 33.1 ± 0.4 | 103.0 ± 2.0 | loss of formic acid |
| CC[C@H](C)[C@H](C)O.[C-]#[O+] | 24.9 ± 0.4 | 105.6 ± 0.4 | loss of carbon monoxide |

* * *

Reactions of CC1(C)C=CCCS1

| product | reaction energy (kcal/mol) | barrier (kcal/mol) | kind |
|---|---|---|---|
| CC(C)=CCCC=S | 18.4 ± 0.6 | 72.8 ± 0.6 |  |
| C=C/C=C\C(C)(C)S | 20.0 ± 0.6 | 73.8 ± 0.6 |  |
| CC1C=CCCSC1 | 5.9 ± 0.6 | 92.9 ± 0.6 |  |

* * *

Reactions of C=CC(F)P/C=C/C

| product | reaction energy (kcal/mol) | barrier (kcal/mol) | kind |
|---|---|---|---|
| CC(C=P)C/C=C\F | 1.2 ± 0.6 | 35.0 ± 0.6 | [3,3] sigmatropic shift |
| CC(C=P)C/C=C/F | 1.7 ± 0.6 | 35.9 ± 0.6 | [3,3] sigmatropic shift |
| C[C@H]1C=P[C@@H](F)CC1 | -21.1 ± 0.6 | 50.8 ± 0.6 |  |
| C=C/C=P/C=C/C.F | 2.6 ± 0.6 | 52.6 ± 0.6 | loss of hydrogen fluoride |
| C[C@H]1C=P[C@H](F)CC1 | -21.1 ± 0.6 | 52.8 ± 0.6 |  |
| C=CC=[PH](F)/C=C/C | -8.6 ± 0.6 | 53.1 ± 0.6 | [1,2] shift of a group |
| C/C=C/F.CC=C=P | 30.4 ± 0.6 | 56.1 ± 0.6 |  |
| C=C/C=P\C=C\C.F | 3.9 ± 0.6 | 56.5 ± 0.6 | loss of hydrogen fluoride |
| C/C=C/P1[C@@H](C)[C@H]1F | -2.7 ± 0.6 | 60.1 ± 2.1 |  |
| CC1CC=C(F)PC1 | -22.7 ± 0.6 | 66.3 ± 0.6 |  |
| C=C=CP/C=C/C.F | 20.3 ± 0.6 | 67.7 ± 0.6 | loss of hydrogen fluoride |
| C=C=CF.CCC=P | 42.4 ± 0.6 | 70.5 ± 0.6 |  |